Calculated barriers (electronic energies, gas phase; closed-shell steps only)

Start: CC(=N)C(N)=C=NNCN
1. C/C(N)=C(\N)C1=NNCN1; barrier 19 ± 1 kcal/mol
2. C=NN=C=C(N)C(C)=N.N; barrier 53 ± 1 kcal/mol
3. CC(=N)C(=N)/C=N/NCN; barrier 56 ± 1 kcal/mol

* * *

Start: CC(N=[N+]=[N-])B(O)O
1. CC(=N)B(O)O.N#N; barrier 40 ± 2 kcal/mol
2. C=CB(O)O.[N-]=[N+]=N; barrier 46 ± 1 kcal/mol
3. C/C=N\N=N/B(O)O; barrier 56 ± 1 kcal/mol
4. C/C(=N\N=N)B(O)O; barrier 64 ± 1 kcal/mol
5. CC1N=[N+]([NH-])OB1O; barrier 67 ± 1 kcal/mol

* * *

Start: CCB(O)OC(O)(O)CC
1. CCB(O)O.CCC(=O)O; barrier 23 ± 1 kcal/mol
2. CCB(O)OC(=O)CC.O; barrier 42 ± 1 kcal/mol
3. CC.CCB(O)OC(=O)O; barrier 83 ± 1 kcal/mol

* * *

Start: CNC(=O)C(N)[N+](=O)[O-]
1. CNC(=O)C=N.O=NO; barrier 30 ± 1 kcal/mol
2. CNC(=O)C(N)ON=O; barrier 40 ± 1 kcal/mol
3. C/N=C(/O)C(N)[N+](=O)[O-]; barrier 54 ± 1 kcal/mol
4. CN=C=O.N/C=[N+](/[O-])O; barrier 56 ± 1 kcal/mol
5. CNC(=O)/C(N)=[N+](/[O-])O; barrier 62 ± 1 kcal/mol
6. C=[NH+]C(=O)C(N)N([O-])O; barrier 68 ± 2 kcal/mol

* * *

Start: C=C=C(N)N(C)C
1. C=CC(=N)N(C)C; barrier 42 ± 1 kcal/mol
2. C=C=C([NH-])[NH+](C)C; barrier 48 ± 1 kcal/mol
3. CC1=C(N(C)C)N1; barrier 58 ± 1 kcal/mol
4. CN(C)C1=[C-]C[NH2+]1; barrier 64 ± 1 kcal/mol
5. C=C(C)/C(N)=N/C; barrier 68 ± 1 kcal/mol

* * *

Start: CCCOC1(Cl)CSC1=S
1. CCC=O.SC1=C(Cl)CS1; barrier 55 ± 1 kcal/mol
2. C=C(Cl)OCCC.S=C=S; barrier 58 ± 1 kcal/mol
3. C=CC.OC1(Cl)CSC1=S; barrier 66 ± 1 kcal/mol
4. CCCOC(Cl)(C=S)C=S; barrier 79 ± 2 kcal/mol

* * *

Start: C=C=C=C(N=C=C)SC
1. C=C(C#CSC)CC#N; barrier 24 ± 1 kcal/mol
2. C=C=C1C(=C)N=C1SC; barrier 27 ± 1 kcal/mol
3. C=C1CC#CC(SC)=N1; barrier 33 ± 1 kcal/mol
4. C=C=NC#CC=C.C=S; barrier 44 ± 1 kcal/mol
5. C#C/N=C(\C=C=C)SC; barrier 46 ± 1 kcal/mol
6. C=C=C=C([N-]C=C)[S+]=C; barrier 49 ± 2 kcal/mol

* * *

Start: C/C=C1/C(=O)C=CNC1O
1. C/C=C(\C=O)C(=O)CC=N; barrier 44 ± 1 kcal/mol
2. C/C=C1\C=NC=CC1=O.O; barrier 53 ± 1 kcal/mol
3. C/C=C1/C(O)=CC=NC1O; barrier 100 ± 1 kcal/mol

* * *

Start: C[SiH](C)CN
1. C[Si-](C)C[NH3+]; barrier 61 ± 1 kcal/mol
2. C[Si](C)(C)N; barrier 74 ± 1 kcal/mol
3. C[Si]1(C)CN1.[H][H]; barrier 76 ± 1 kcal/mol
4. CC[SiH](C)N; barrier 79 ± 1 kcal/mol
5. C.C[SiH]1CN1; barrier 81 ± 1 kcal/mol
6. C=[Si](C)CN.[H][H]; barrier 90 ± 1 kcal/mol
7. C.C/[SiH]=C/N; barrier 99 ± 1 kcal/mol
8. C[SiH](C)C=N.[H][H]; barrier 107 ± 1 kcal/mol

* * *

Start: C[C@@H](C[SiH3])[C@H]1OCCO[C@@H]1C
1. C=CO[C@H](C)[C@H](O)[C@@H](C)C[SiH3]; barrier 86 ± 1 kcal/mol
2. C=C[C@H](OCCO)[C@@H](C)C[SiH3]; barrier 91 ± 2 kcal/mol
3. C[C@@H](C[SiH3])C[C@@H](C)OCC=O; barrier 94 ± 2 kcal/mol

* * *

Start: CCO/C(C#N)=C(\C)O
1. CCOC(=C=N)C(C)=O; barrier 46 ± 1 kcal/mol
2. C=C.CC(O)C(=O)C#N; barrier 53 ± 1 kcal/mol
3. C=C=C(C#N)OCC.O; barrier 88 ± 1 kcal/mol
4. C.CCOC(=C=O)C#N; barrier 95 ± 1 kcal/mol

* * *

Start: [N-]=[N+]=NCC[SiH3]
1. N=NN1CC[SiH2]1; barrier 40 ± 1 kcal/mol
2. N#N.[SiH3]N1CC1; barrier 41 ± 1 kcal/mol
3. N#N.N=CC[SiH3]; barrier 42 ± 2 kcal/mol
4. C=C[SiH3].[N-]=[N+]=N; barrier 43 ± 1 kcal/mol
5. C=C.[N-]=[N+]=N[SiH3]; barrier 47 ± 1 kcal/mol